Calculated relative energies of isomers, kJ/mol (gas phase, no zero-point energy; best shapes found)

O=CCC1CCC(=O)C1  0
C=CCCC(=O)OC=C  78 ± 2
C=COC1(O)CC=CC1  102 ± 2

C=CC1=C2NC2OCO1  0
C[C@@H]1C2(OCO2)[C@@]12C=N2  97 ± 3
C=CC1(C2=CN2)OCO1  147 ± 3

C[Si]1(O)C=C(CO)CO1  0
CO[Si](C)(O)C#CCO  109 ± 3
CO[Si](C)(O)/C=C1\CO1  147 ± 3
CO[Si]1(C)O/C1=C/CO  220 ± 3

C[C@@H]1[C@H]2CC=C[C@]1(C)OC2  0
COC1=CC=C[C@H](C)[C@H]1C  47 ± 2
COC1(C)CC=CC=C1C  59 ± 2
CO[C@@]1(C)C=CC=C[C@H]1C  72 ± 2
CO[C@@]1(C)CC=C[C@H]2C[C@H]21  103 ± 2
CO[C@@]1(C)[C@H]2C=CC[C@]21C  117 ± 2

CC(F)=C=CCBr  0
C#CC(C)(F)CBr  3 ± 2
CC(=C=CF)CBr  8 ± 2
C#CC(F)(Br)CC  13 ± 2
CC1(F)C/C1=C\Br  23 ± 2
C=C1CC1(F)CBr  31 ± 2

C/N=C(\C)C(N)N  0
CNC(C)(N)C=N  12 ± 2
CN[C@@]1(C)N[C@H]1N  67 ± 2

C=NC(=C)C(C)F  0
C=N[C@@H]1CC[C@@H]1F  31 ± 2
C=CC(F)/C=N\C  33 ± 2

C/C(F)=C1/OBC2CN12  0
BO/C(=N/C=C)C(=C)F  40 ± 3
BOC1=NC(=C)C1(C)F  48 ± 3
BO/C(N=C=C)=C(/C)F  72 ± 3
BO/C(=N\C#C)C(C)F  94 ± 3
BO[C@@]1(N=C=C)C[C@@H]1F  135 ± 3

N#CC(=O)OC1=C=CNN=C1  0
N#CC(=O)OC1=C(C=N)N=C1  75 ± 3
N#CC(=O)OC1=C2C=NN2C1  196 ± 3
N#CC(=O)OC1=CN2NC=C12  209 ± 3

O=C[C@H]1C[C@](Cl)(Br)CO1  0
O=C[C@@H]1OC[C@@]1(Cl)CBr  71 ± 3
O/C=C1/OCC1(Cl)CBr  101 ± 3
O/C=C/OC/C(Cl)=C/Br  119 ± 3